Calculated reactions and barriers (gas phase, no zero-point energy; reactants and products apart; closed-shell steps only; machine-learned potential)

reactant: CC1=C(Cl)[S:1][CH2:2]C(C)=C1C
product: CC(/C(C)=C(/C)C(Cl)=[S:1])=[CH2:2]
bonds: broken S1–C2
barrier: 32.6 ± 0.7 kcal/mol
reaction energy: 18.9 ± 0.7 kcal/mol

reactant: CC1=C(C)[CH2:2]S[C:1](Cl)=C1C
product: CC1=C(C)[CH:1](Cl)S[CH:2]=C1C
bonds: broken C2–H3; formed C1–H3
barrier: 48.7 ± 0.7 kcal/mol
reaction energy: -3.1 ± 0.7 kcal/mol

reactant: CC1=C(C)[CH2:2]SC(Cl)=[C:1]1C
product: CC1=C(C)[CH-:2][S+]=C(Cl)[CH:1]1C
bonds: broken C2–H3; formed C1–H3
barrier: 51.0 ± 0.7 kcal/mol
reaction energy: 27.3 ± 0.7 kcal/mol

reactant: CC1=C([CH3:1])CS[C:2](Cl)=C1C
product: CC1=C(C)[CH:2](Cl)SCC1=[CH2:1]
bonds: broken C1–H3; formed C2–H3
barrier: 64.8 ± 0.7 kcal/mol
reaction energy: 2.1 ± 0.7 kcal/mol

reactant: CC1=[C:1](C)[CH2:3]S[C:2](Cl)=C1C
product: CC1=C(C)[C@:2]2(Cl)S[C@@H:3]2[C@@H:1]1C
bonds: broken C3–H4; formed C1–H4, C2–C3
barrier: 71.1 ± 0.7 kcal/mol
reaction energy: -0.5 ± 0.7 kcal/mol

reactant: CN(C)C(ON)[CH2:1][NH:2][OH:3]
product: CN(C)C(ON)[CH:1]=[NH:2].[OH2:3]
bonds: broken C1–H4, N2–O3; formed O3–H4
barrier: 66.2 ± 0.6 kcal/mol
reaction energy: -24.7 ± 0.6 kcal/mol

reactant: CN(C)C(ON)[CH2:1][NH:2][OH:3]
product: CN(C)[C@H](ON)[C@@H:1]([NH2:2])[OH:3]
bonds: broken C1–H4, N2–O3; formed C1–O3, N2–H4
barrier: 91.6 ± 0.7 kcal/mol
reaction energy: -37.9 ± 0.6 kcal/mol

reactant: CC(/C(C)=[CH:2]\C(O)(O)[OH:3])=[O:1]
product: C/C(=C(\C)[CH:2]1C(O)(O)[O:3]1)[OH:1]
bonds: broken O3–H4; formed O1–H4, C2–O3
barrier: 34.7 ± 0.4 kcal/mol
reaction energy: 24.1 ± 0.4 kcal/mol

reactant: C/C(=C/C(O)(O)[OH:3])[C:1](C)=[O:2]
product: CC1=CC(O)(O)[O:3][C:1]1(C)[OH:2]
bonds: broken O3–H4; formed C1–O3, O2–H4
barrier: 39.8 ± 0.4 kcal/mol
reaction energy: -6.5 ± 0.4 kcal/mol

reactant: CC(=O)/C(C)=C\[C:1](O)([OH:2])[OH:3]
product: CC(=O)/C(C)=C\[C:1](O)=[O:3].[OH2:2]
bonds: broken C1–O2, O3–H4; formed O2–H4
barrier: 41.8 ± 0.4 kcal/mol
reaction energy: -2.8 ± 0.4 kcal/mol

reactant: CC(=O)/C(C)=[CH:1]\[C:2](O)(O)[OH:3]
product: CC(=O)C(C)=[C:1]=[C:2](O)O.[OH2:3]
bonds: broken C1–H4, C2–O3; formed O3–H4
barrier: 72.5 ± 0.4 kcal/mol
reaction energy: 36.6 ± 0.4 kcal/mol

reactant: CC(=O)/[C:1](C)=[CH:2]\C(O)(O)[OH:3]
product: CC(=O)[C@@H:1](C)[C@H:2]1C(O)(O)[O:3]1
bonds: broken O3–H4; formed C1–H4, C2–O3
barrier: 74.2 ± 0.4 kcal/mol
reaction energy: 14.5 ± 0.4 kcal/mol

reactant: C[Si@@H](C1CC1)[C@@:1]1([CH3:2])C[NH:3]1
product: C[SiH](C1CC1)[C:1](C[NH2:3])=[CH2:2]
bonds: broken C1–N3, C2–H4; formed N3–H4
barrier: 64.0 ± 0.6 kcal/mol
reaction energy: -9.9 ± 0.6 kcal/mol

reactant: C[Si@H]([C@@]1(C)CN1)[CH:1]1[CH2:2][CH2:3]1
product: C[Si@H]([C@@]1(C)CN1)[CH2:1][CH:3]=[CH2:2]
bonds: broken C1–C2, C3–H4; formed C1–H4
barrier: 67.5 ± 2.1 kcal/mol
reaction energy: -6.4 ± 0.6 kcal/mol

reactant: CS/C([SH:3])=[CH:4]/Cl.O=C(Cl)[c:1]1nco[cH:2]1
product: CSC(=[S:3])[C@@H:4](Cl)[C@H:2]1OC=N[C@@H:1]1C(=O)Cl
bonds: broken S3–H5; formed C1–H5, C2–C4
barrier: 24.9 ± 2.2 kcal/mol
reaction energy: -19.5 ± 1.0 kcal/mol

reactant: CS/C([SH:3])=[CH:4]/Cl.O=C(Cl)[c:1]1nco[cH:2]1
product: CSC(=[S:3])[C@H:4](Cl)[C@H:2]1OC=N[C@@H:1]1C(=O)Cl
bonds: broken S3–H5; formed C1–H5, C2–C4
barrier: 27.0 ± 2.2 kcal/mol
reaction energy: -19.2 ± 1.0 kcal/mol

reactant: CO[C@H:1]1CC[C@@:2]1(C)[SH:3]
product: CO[CH2:1]CC[C:2](C)=[S:3]
bonds: broken C1–C2, S3–H4; formed C1–H4
barrier: 59.6 ± 2.1 kcal/mol
reaction energy: -5.0 ± 0.6 kcal/mol

reactant: CO[C@@H]1C[CH2:1][C@:2]1(C)[SH:3]
product: COC(C[CH3:1])[C:2](C)=[S:3]
bonds: broken C1–C2, S3–H4; formed C1–H4
barrier: 70.2 ± 0.6 kcal/mol
reaction energy: -6.6 ± 0.6 kcal/mol